Calculated barriers for different R in [R]CC(=O)F with formic acid (addition) (electronic energies, gas phase; relative to separate molecules; lowest routes found; ±0.03 eV)

R = hydroxy: O=C(F)CO.O=CO → O=COC(O)(F)CO

| R | barrier relative to R = H (eV) | reaction energy (eV) |
|---|---|---|
| hydroxy | 0.01 | -0.16 |
| chloromethyl | 0.06 | -0.08 |
| fluoromethyl | -0.02 | -0.15 |
| ethyl | 0.08 | -0.08 |
| acetamido | -0.02 | -0.17 |
| 2-oxopropyl | 0.04 | -0.06 |
| dimethylamino | 0.08 | -0.15 |
| chloro | -0.04 | -0.19 |
| methoxymethyl | 0.01 | -0.11 |
| cyclobutyl | 0.08 | -0.12 |
| 4-chlorophenyl | 0.00 | -0.19 |
| carbamoyl | 0.07 | -0.13 |
| methyl | -0.01 | -0.14 |
| formyl | -0.06 | -0.19 |
| H | 0.00 | -0.15 |
| carboxymethyl | 0.00 | -0.13 |
| tert-butyl | 0.05 | -0.04 |
(R = H: 0.60 eV)